Calculated reaction path (gas phase, electronic energies; from a machine-learned potential, ±3 kJ/mol)

CC[C@H](N)[C@@](C)(F)CC → C/C=C(\C)C(N)CC.F (loss of hydrogen fluoride)

Reactant (Å):
C -0.498 -2.911 -0.819
C 0.214 -1.611 -0.465
C -0.712 -0.401 -0.523
N -1.136 -0.184 -1.905
C -0.052 0.883 -0.007
C 1.200 1.260 -0.771
F -1.002 1.906 -0.253
C 0.146 0.847 1.501
C 0.640 2.159 2.094
H -0.841 -2.914 -1.853
H -1.362 -3.069 -0.174
H 0.169 -3.763 -0.699
H 0.631 -1.700 0.539
H 1.044 -1.447 -1.155
H -1.564 -0.590 0.146
H -1.745 0.623 -1.944
H -1.671 -0.975 -2.232
H 2.027 0.614 -0.481
H 1.029 1.158 -1.839
H 1.470 2.289 -0.548
H 0.845 0.046 1.742
H -0.812 0.581 1.952
H 1.643 2.406 1.751
H -0.023 2.977 1.824
H 0.672 2.093 3.180

Transition state (Å), 225 kJ/mol above it:
C -0.005 -2.920 -1.071
C 0.509 -1.569 -0.592
C -0.625 -0.542 -0.451
N -1.233 -0.262 -1.736
C -0.018 0.698 0.125
C 0.775 1.589 -0.757
F -1.819 1.779 -0.003
C -0.046 0.880 1.525
C 0.910 1.807 2.238
H -0.421 -2.852 -2.075
H -0.777 -3.301 -0.402
H 0.803 -3.648 -1.102
H 1.003 -1.687 0.375
H 1.244 -1.181 -1.298
H -1.336 -0.922 0.295
H -1.915 0.474 -1.581
H -1.719 -1.081 -2.076
H 1.829 1.315 -0.635
H 0.483 1.467 -1.793
H 0.661 2.624 -0.452
H -0.379 0.010 2.083
H -1.078 1.455 1.161
H 1.911 1.378 2.304
H 0.990 2.768 1.734
H 0.561 1.995 3.250

Product (Å), at 42 kJ/mol:
C 0.073 -2.958 -1.287
C 0.648 -1.622 -0.836
C -0.421 -0.645 -0.345
N -1.282 -0.262 -1.466
C 0.221 0.592 0.246
C 1.048 1.427 -0.691
F -2.447 2.066 0.399
C 0.063 0.856 1.554
C 0.670 1.983 2.332
H -0.577 -2.848 -2.155
H -0.502 -3.425 -0.487
H 0.870 -3.645 -1.570
H 1.356 -1.787 -0.022
H 1.197 -1.158 -1.658
H -0.978 -1.143 0.460
H -2.035 0.335 -1.147
H -1.709 -1.082 -1.873
H 2.062 1.027 -0.759
H 0.611 1.401 -1.687
H 1.119 2.462 -0.368
H -0.546 0.163 2.129
H -1.612 1.725 0.636
H 1.347 1.590 3.092
H 1.234 2.668 1.706
H -0.100 2.550 2.856

Changing bonds at start, saddle and product (Å; atoms numbered as listed): C5-F7 1.42, 2.11, 3.05; C8-H22 1.09, 1.24, 2.10; F7-H22 2.58, 1.42, 0.93